Computed reactions, easiest found (electronic energies, gas phase; relative to separate molecules; products apart, ions in contact; closed-shell steps only; from a machine-learned potential)

reaction, barrier, reaction energy (kcal/mol)
CCC1COP(C)/C1=C\P>>C.CCC1COP=C1C=P,55.8 ± 0.7,13.3 ± 0.7
COC(C)=C=CF>>C=O.CC#CCF,53.4 ± 0.5,13.7 ± 0.5
COC(C)=C=CF>>C#CC(C)(F)OC,55.8 ± 0.5,-3.7 ± 0.5
COC(C)=C=CF>>C#CC(=C)OC.F,60.1 ± 0.5,13.0 ± 0.5
COC(C)=C=CF>>CC(=O)/C(C)=C/F,63.1 ± 0.5,-39.2 ± 0.5
NN/C=C\C1=CC1>>N=[NH+][CH-]C=C1CC1,27.8 ± 0.5,-1.5 ± 0.5
NC(=O)SC1CCC1>>N=C(O)SC1CCC1,48.1 ± 0.6,15.8 ± 0.6
NC(=O)SC1CCC1>>N=C=O.SC1CCC1,51.6 ± 0.6,18.7 ± 0.6
NC(=O)SC1CCC1>>C1=CCC1.NC(O)=S,54.1 ± 0.6,31.2 ± 0.6
NC(=O)SC1CCC1>>C=C.C=CSC(N)=O,70.5 ± 2.1,23.5 ± 0.6
NC(=O)SC1CCC1>>C1=CCC1.NC(=O)S,72.8 ± 0.6,30.3 ± 0.6
CS[C@@H](O)C[C@H]1CONC1=N>>CS[C@@H]1C[C@H]2CON[C@@]2(N)O1,40.8 ± 0.8,-10.4 ± 0.8
CS[C@@H](O)C[C@H]1CONC1=N>>CS.N=C1NOCC1CC=O,49.5 ± 0.8,14.8 ± 0.8
CS[C@@H](O)C[C@H]1CONC1=N>>CS[C@@H](O)C[C@H]1CON=C1N,50.3 ± 0.8,-8.7 ± 0.8
CS[C@@H](O)C[C@H]1CONC1=N>>CS/C=C/C1CONC1=N.O,73.3 ± 0.8,14.1 ± 0.8
CS[C@@H](O)C[C@H]1CONC1=N>>C=C(CC(O)SC)C(=N)NO,74.8 ± 0.8,5.1 ± 0.8
CS[C@@H](O)C[C@H]1CONC1=N>>CSC(O)CC1=C(N)NOC1,75.9 ± 0.8,6.8 ± 0.8
CCN(S)CF.N=NC(F)CO>>CCN([S-])CF.[NH2+]=NC(F)CO,18.1 ± 0.8,12.2 ± 0.8
C[C@@H](C[C@H](S)Cl)SCO>>CC(CC=S)SCO.Cl,43.8 ± 0.6,17.0 ± 0.6
C[C@@H](C[C@H](S)Cl)SCO>>C=O.C[C@H](S)C[C@H](S)Cl,54.9 ± 0.6,21.8 ± 0.6
C[C@@H](C[C@H](S)Cl)SCO>>CC(C)SCO.S=CCl,87.9 ± 0.6,22.0 ± 0.6
OC1COCC1=C=S>>O=CCOCC#CS,39.0 ± 0.6,23.2 ± 0.6
OC1COCC1=C=S>>OC(=S)C1=CCOC1,54.3 ± 0.6,-22.1 ± 0.6
OC1COCC1=C=S>>O=CCOCC=C=S,62.4 ± 0.6,10.4 ± 0.6
OC1COCC1=C=S>>C=C(C=S)C(O)C=O,64.7 ± 2.1,-7.4 ± 0.6
OC1COCC1=C=S>>O.S=C=C1C=COC1,69.6 ± 0.6,6.4 ± 0.6
OC1COCC1=C=S>>S=C[C@@]12COC[C@@H]1O2,77.3 ± 2.1,6.9 ± 0.6
OC1COCC1=C=S>>S=C1O[C@@H]2COC[C@@H]12,88.2 ± 0.6,29.1 ± 0.6
OC1COCC1=C=S>>C=C(O)C(=C=S)CO,89.0 ± 0.6,0.4 ± 0.6
[O-]C1=CC[N+](O)=C1>>C=CC(=O)/C=N/O,11.8 ± 0.5,-28.6 ± 0.5
CC(O)(F)/N=C(/O)Cl>>CC(O)(F)N=C=O.Cl,28.8 ± 0.6,-4.3 ± 0.6
CC(O)(F)/N=C(/O)Cl>>CC(O)(F)NC(=O)Cl,35.0 ± 0.6,-19.7 ± 0.6
CC(O)(F)/N=C(/O)Cl>>CC(=O)/N=C(/O)Cl.F,38.5 ± 0.6,4.7 ± 0.6
CC(O)(F)/N=C(/O)Cl>>C/C(O)=N\C(O)(F)Cl,45.1 ± 0.6,-2.0 ± 0.6
O=C1N=C=CCC1O>>N#CCCC=O.[C-]#[O+],30.3 ± 0.6,-40.8 ± 0.6
O=C1N=C=CCC1O>>C#CN=C=O.C=CO,39.9 ± 0.6,11.9 ± 0.6
C=C([C@@H](C)OC)[C@H]1CO1>>C=C(CC=O)C(C)OC,52.3 ± 2.1,-21.5 ± 0.4
C=C([C@@H](C)OC)[C@H]1CO1>>COC(C)/C(C)=C/C=O,65.1 ± 2.0,-24.9 ± 0.4
C=C([C@@H](C)OC)[C@H]1CO1>>C=C(C(C)=O)C(C)OC,66.6 ± 2.0,-29.6 ± 0.4